Calculated reaction energies (gas phase, no zero-point energy; products apart; closed-shell steps only; ±3 kJ/mol)

product, reaction energy (kJ/mol)

NCC#CC1CC(F)(F)CO1
NC=C=C=CCC(F)(F)CO	31
F.NCC#CC1CC(F)=CO1	102  (loss of hydrogen fluoride)
NCC#C/C=C/C(F)(F)CO	23
FC1(F)COC(/C=C2\CN2)C1	21
CC/C=C(\Cl)C(O)OC
CC/C=C(\Cl)C=O.CO	49  (loss of methanol)
C=O.CCC/C(Cl)=C/O	52  (loss of formaldehyde)
C=O.CCC/C(Cl)=C\O	70  (loss of formaldehyde)
C/C=C/C(Cl)=C/O.CO	63  (loss of methanol)
CCC=C=C(O)OC.Cl	137  (loss of hydrogen chloride)
C/C=C/C(Cl)=C/OC.O	63  (loss of water)
C/C=C/C(Cl)=C\O.CO	82  (loss of methanol)
CC[C@@H](C)[C@](O)(Cl)C=O	-80